Calculated relative energies of isomers, kJ/mol (electronic energies, gas phase; best shapes found; machine-learned potential, ±3 kJ/mol)

CNC1OC(=N)C=C1C  0
CN/C=C(\C)CN=C=O  18
C=C(C)C1NCC(=N)O1  32
C=C(C)C(NC)OC#N  106

---

C/C(=C\C=S)CCC(C)N  0
C=C(N)CC[C@@]1(C)C[C@H]1S  34
C[C@H](N)CC[C@@]1(C)[C@H]2S[C@H]21  116